[R]NC(N)=O ([1,3] hydrogen shift): calculated barriers against R (electronic energies, gas phase; closed-shell steps only; lowest routes found; machine-learned potential, ±0.02 eV)

R = acetamido: CC(=O)NNC(N)=O → CC(=O)NNC(=N)O

| R | barrier relative to R = H (eV) | reaction energy (eV) |
|---|---|---|
| trimethylsilyl | -0.05 | +0.67 |
| tert-butyl | -0.04 | +0.73 |
| 4-methoxyphenyl | -0.03 | +0.61 |
| cyclobutyl | -0.03 | +0.70 |
| isopropyl | -0.02 | +0.65 |
| phenyl | -0.02 | +0.62 |
| methyl | -0.02 | +0.63 |
| ethyl | -0.02 | +0.65 |
| 4-fluorophenyl | -0.02 | +0.63 |
| methoxymethyl | -0.02 | +0.69 |
| vinyl | -0.01 | +0.65 |
| 4-(trifluoromethyl)phenyl | -0.01 | +0.65 |
| allyl | -0.01 | +0.69 |
| benzyl | -0.01 | +0.68 |
| 4-pyridyl | -0.01 | +0.65 |
| H | 0.00 | +0.65 |
| isopropenyl | 0.00 | +0.62 |
| dihydroxyboryl | 0.00 | +0.67 |
| silyl | 0.00 | +0.68 |
| propargyl | +0.01 | +0.66 |
| fluoromethyl | +0.02 | +0.65 |
| hydroxymethyl | +0.02 | +0.70 |
| chloromethyl | +0.02 | +0.64 |
| difluoromethyl | +0.03 | +0.70 |
| 2-hydroxyethyl | +0.03 | +0.69 |
| methylsulfinyl | +0.04 | +0.58 |
| carboxymethyl | +0.04 | +0.75 |
| cyanomethyl | +0.04 | +0.70 |
| cyclopropyl | +0.04 | +0.62 |
| amino | +0.05 | +0.67 |
| 2-thienyl | +0.06 | +0.64 |
| aminomethyl | +0.07 | +0.77 |
| dimethylphosphino | +0.08 | +0.70 |
| acetamido | +0.10 | +0.62 |
| acetoxy | +0.11 | +0.60 |
| 2-furyl | +0.11 | +0.73 |
| trifluoromethyl | +0.14 | +0.65 |
| methylthio | +0.15 | +0.67 |
| dimethylamino | +0.16 | +0.68 |
| bromo | +0.16 | +0.67 |
| mercapto | +0.17 | +0.66 |
| methoxy | +0.20 | +0.67 |
| chloro | +0.20 | +0.79 |
| hydroxy | +0.23 | +0.67 |
| trifluoromethoxy | +0.25 | +0.67 |
| phenoxy | +0.25 | +0.67 |
| cyano | +0.27 | +0.70 |
| methoxycarbonyl | +0.42 | +0.73 |
| carboxy | +0.43 | +0.73 |
(R = H: 2.06 eV)